Isomers, calculated energies in kcal/mol (gas phase, electronic energies; best shapes found; ±0.5 kcal/mol)

C[C@@]1(O)C=CC[C@H](O)C1=O < C=CC(=O)C(C)(O)CC=O < C=CCC(O)C(=O)C(C)=O < C[C@@]1(O)C[C@H]2C[C@H](O2)C1=O < C=CCC(C)(O)C(=O)C=O < CC(=O)C(=O)[C@@H]1C[C@H](C)O1
0, 11, 15, 17, 18, 22

---

CC(=N)C(C)CCF < C/C(N)=C(\C)CCF < C=C([NH3+])[C-](C)CCF
0, 3, 63